Computed reactions and barriers (gas phase, no zero-point energy; relative to the pair in contact; products in contact; closed-shell steps only; machine-learned potential, ±0.9 kcal/mol)

O=C(/C=C/c1ccc(F)cc1)[O:1][CH3:2].[Br-:3]>>O=C(/C=C/c1ccc(F)cc1)[O-:1].[CH3:2][Br:3]
broken O1-C2; formed C2-Br3
energy change +19.8 kcal/mol, barrier 68.0 kcal/mol

* * *

COC(=O)/C=C\[CH:1]1C[CH2:2]1.[Br-:3]>>CO/C([O-])=C/C=[CH:1]/C[CH2:2][Br:3]
broken C1-C2; formed C2-Br3
energy change +19.7 kcal/mol, barrier 27.5 kcal/mol